Calculated reactions, lowest barriers found (gas phase, no zero-point energy; products apart; closed-shell steps only)

Start: C=CCN/C=C/c1ccc(Cl)cc1
  C=CC.N=C=Cc1ccc(Cl)cc1   barrier 67.1 ± 0.9 kcal/mol   ΔE = 21.7 ± 0.9 kcal/mol


Start: CC1(/N=C/ON)NNS1
  CC(/N=C/ON)=[NH+]\N[S-]   barrier 22.3 ± 0.8 kcal/mol   ΔE = 12.2 ± 0.7 kcal/mol
  CC([S-])(/N=C/ON)[NH+]=N   barrier 24.7 ± 2.1 kcal/mol   ΔE = 1.9 ± 0.6 kcal/mol


Start: O=C=C1CC(O)SC1=O
  O=C=C(CC=O)C(=O)S   barrier 54.2 ± 0.6 kcal/mol   ΔE = 11.0 ± 0.6 kcal/mol
  O=C=C(CC=O)C(O)=S   barrier 56.8 ± 0.6 kcal/mol   ΔE = 10.6 ± 0.6 kcal/mol
  O.O=C=C1C=CSC1=O   barrier 67.5 ± 0.6 kcal/mol   ΔE = 7.6 ± 0.6 kcal/mol
  O=C=C(C=O)CC(O)=S   barrier 70.1 ± 0.6 kcal/mol   ΔE = 10.4 ± 0.6 kcal/mol
  C=C(C=O)C(=O)SC=O   barrier 71.5 ± 0.6 kcal/mol   ΔE = 14.8 ± 0.6 kcal/mol
  CC(=C=O)C(=O)SC=O   barrier 92.3 ± 0.6 kcal/mol   ΔE = 6.8 ± 0.6 kcal/mol


Start: C=C1BC=C(F)N1C
  C=CB=C/C(F)=N/C   barrier 73.1 ± 0.6 kcal/mol   ΔE = 33.8 ± 0.6 kcal/mol